Isomers, calculated energies in kcal/mol (electronic energies, gas phase; best shapes found)

CC(P)=C=C(Cl)Br < CC(P)(Br)C#CCl < CC(P)(Cl)C#CBr
0.0, 5.7 ± 0.5, 6.6 ± 0.5

C=C(C)[Si](C)(C)C < C=C(C)C[SiH](C)C < CC1(C)C[Si]1(C)C
0.0, 8.0 ± 0.5, 19.6 ± 0.5

C[C@H]1O[C@@]2([SiH2]F)C[C@@H]12 < C[C@H]1[SiH2][C@H]1CC(=O)F < C[C@@H](O)[C@@H]1C=C(F)[SiH2]1 < C[C@H]1O[C@@]2(F)C[C@@H]1[SiH2]2 < C[C@H]1O[SiH2][C@@]2(F)C[C@@H]12 < C[C@H]1OC(F)=[SiH][C@H]1C < C[C@H]1[OH+][C@@]2(F)C[C@@H]1[SiH-]2
0.0, 14.1 ± 0.6, 27.1 ± 0.6, 28.1 ± 0.6, 30.9 ± 0.6, 36.5 ± 0.6, 81.3 ± 0.6

NSNC1=NCCC1Cl < NS/N=C1/NCCC1Cl < NSN=C=NCCCCl
0.0, 1.5 ± 0.6, 19.5 ± 0.6

CC1CC(=S)C(=O)NP(O)O1 < CC(=O)CC(=S)C(=O)NPO < CC1(O)CC(=S)/C(=N/PO)O1
0.0, 16.0 ± 0.8, 30.4 ± 0.8

C=C1CCCC1(O)O < C=CC(O)(O)C(=C)C < C[C@]12CC[C@H]1C2(O)O
0.0, 16.3 ± 0.3, 30.4 ± 0.3

C[C@]1(S)C[C@@H](F)C[C@H]1O < C[C@H](F)C[C@](C)(S)C=O < C[C@H](S)C[C@@H](F)CC=O < CC(=S)[C@H](O)C[C@@H](C)F
0.0, 6.7 ± 0.6, 7.8 ± 0.6, 9.3 ± 0.6

N#CC(O)(Br)OCO < O=N/C=C(\Br)OCO < OCOC(Br)=C=NO
0.0, 56.4 ± 0.6, 63.8 ± 0.6

C#CC(=O)OCC(C)=O < O=C1CC=C=C(O)OC1 < C#CC1(O)OC=C(C)O1 < C#CC1(O)OCC(=C)O1
0.0, 17.0 ± 0.4, 18.8 ± 0.4, 19.0 ± 0.4

CC1/C(=C\Cl)C=NS1=O < CC1SON=C/C1=C/Cl < ClC[C@]12C=NOS[C@H]1C2 < C[C@H]1S[C@H](Cl)/C1=C\N=O < CC(=S)/C(=C\Cl)CN=O < CC1=C([CH-]Cl)C=NO[SH+]1
0.0, 28.6 ± 0.6, 39.6 ± 0.6, 42.9 ± 2.1, 44.8 ± 0.7, 69.0 ± 0.7